Calculated reactions, lowest barriers found (gas phase, electronic energies; relative to separate molecules; products apart, ions in contact; closed-shell steps only; machine-learned potential)

{"reactant": "CC(=O)/C(F)=C(/C)C(C)N", "reactions_kj_mol": [{"product": "CC1=C(F)[C@](C)(O)N[C@H]1C", "barrier": 142, "reaction_energy": -22, "error": 3}, {"product": "C/C(N)=C(C)\\C(F)=C(\\C)O", "barrier": 144, "reaction_energy": 14, "error": 3, "type": "[1,5] hydrogen shift"}, {"product": "C/C(O)=C(\\F)[C@]1(C)N[C@@H]1C", "barrier": 167, "reaction_energy": 62, "error": 3}, {"product": "C=C(N)/C(C)=C(/F)C(C)O", "barrier": 235, "reaction_energy": 39, "error": 3}, {"product": "C/C(O)=C(\\F)[C@]1(C)C[C@@H]1N", "barrier": 272, "reaction_energy": 81, "error": 3}, {"product": "CC(=O)[C@H](F)[C@@]1(C)N[C@H]1C", "barrier": 283, "reaction_energy": 43, "error": 3}, {"product": "C/C=C(\\F)C(C)=O.CC=N", "barrier": 324, "reaction_energy": 74, "error": 3}]}
{"reactant": "C=CN(C)OCBr", "reactions_kj_mol": [{"product": "C/C=N\\C.O=CBr", "barrier": 115, "reaction_energy": -138, "error": 2}, {"product": "C/N=C\\CBr.C=O", "barrier": 129, "reaction_energy": -85, "error": 2, "type": "loss of formaldehyde"}, {"product": "C=CN=C.OCBr", "barrier": 229, "reaction_energy": -85, "error": 2}]}
{"reactant": "COC(F)/C(C)=C/[SiH3]", "reactions_kj_mol": [{"product": "CO/C=C(\\C)C(F)[SiH3]", "barrier": 233, "reaction_energy": 47, "error": 2, "type": "[1,3] shift of a group"}, {"product": "C/C(=C/F)C[SiH3].C=O", "barrier": 236, "reaction_energy": 72, "error": 2, "type": "loss of formaldehyde"}, {"product": "CO/C=C(\\C)C=[SiH2].F", "barrier": 299, "reaction_energy": 136, "error": 3, "type": "loss of hydrogen fluoride"}, {"product": "C/C(C=O)=C\\[SiH3].CF", "barrier": 347, "reaction_energy": 57, "error": 3, "type": "loss of fluoromethane"}, {"product": "C.C/C(=C\\[SiH3])C(=O)F", "barrier": 367, "reaction_energy": -53, "error": 9, "type": "loss of methane"}, {"product": "C/C(C=[SiH2])=C\\F.CO", "barrier": 369, "reaction_energy": 163, "error": 2, "type": "loss of methanol"}, {"product": "C[C@]1(C[SiH3])CO[C@@H]1F", "barrier": 396, "reaction_energy": -2, "error": 2}]}
{"reactant": "CCO.COC/C=C/C(=O)OC", "reactions_kj_mol": [{"product": "CCOC(COC)CC(=O)OC", "barrier": 179, "reaction_energy": -70, "error": 2, "type": "addition"}, {"product": "CCOC(CCOC)C(=O)OC", "barrier": 240, "reaction_energy": -62, "error": 2, "type": "addition"}]}
{"reactant": "CC(=N)/C=C/F.ClC1(Br)C=CC1", "reactions_kj_mol": [{"product": "CC(/C=C/F)=[NH+]/[C@H]1[C@H]2C[C@@]12Cl.[Br-]", "barrier": 158, "reaction_energy": 18, "error": 4}, {"product": "C[C@](N)(/C=C/F)[C@@H]1C=C[C@]1(Cl)Br", "barrier": 194, "reaction_energy": -58, "error": 4, "type": "addition"}]}
{"reactant": "COC(=O)/C=C/C#N.Cl", "reactions_kj_mol": [{"product": "COC(O)(Cl)/C=C/C#N", "barrier": 101, "reaction_energy": 35, "error": 3, "type": "addition"}, {"product": "CO.N#C/C=C/C(=O)Cl", "barrier": 143, "reaction_energy": 66, "error": 3}, {"product": "COC(=O)/C=C/C(=N)Cl", "barrier": 165, "reaction_energy": -15, "error": 3, "type": "addition"}, {"product": "COC(=O)C(Cl)C=C=N", "barrier": 189, "reaction_energy": 50, "error": 3, "type": "addition"}, {"product": "COC(=O)CC(Cl)C#N", "barrier": 210, "reaction_energy": -52, "error": 3, "type": "addition"}, {"product": "COC(=O)C(Cl)CC#N", "barrier": 211, "reaction_energy": -58, "error": 3, "type": "addition"}]}
{"reactant": "OC1=CNCNC1O", "reactions_kj_mol": [{"product": "NCN/C=C(/O)C=O", "barrier": 168, "reaction_energy": 15, "error": 2}, {"product": "O.OC1=CNCN=C1", "barrier": 205, "reaction_energy": 49, "error": 2, "type": "loss of water"}, {"product": "C=N.N=C/C(O)=C/O", "barrier": 244, "reaction_energy": 116, "error": 2, "type": "retro-[4+2] cycloaddition"}, {"product": "C=NC(O)/C(O)=C\\N", "barrier": 263, "reaction_energy": 58, "error": 2}, {"product": "C=N.N=C/C(O)=C\\O", "barrier": 275, "reaction_energy": 117, "error": 2, "type": "retro-[4+2] cycloaddition"}, {"product": "O[C@]12CNCN[C@H]1O2", "barrier": 295, "reaction_energy": 42, "error": 2}, {"product": "C=N[C@H](O)[C@@H](O)C=N", "barrier": 305, "reaction_energy": 32, "error": 2}]}
{"reactant": "CC1=C(F)CC1F", "reactions_kj_mol": [{"product": "C=C(F)/C(C)=C/F", "barrier": 137, "reaction_energy": -26, "error": 2, "type": "ring opening"}, {"product": "CC1=CCC1(F)F", "barrier": 255, "reaction_energy": -26, "error": 2, "type": "[1,3] shift of a group"}, {"product": "CC1=C(F)C=C1.F", "barrier": 308, "reaction_energy": 221, "error": 2, "type": "loss of hydrogen fluoride"}]}
{"reactant": "C=C1CC2=C(O1)C(C)O2", "reactions_kj_mol": [{"product": "C=C1CC(=O)/C(=C/C)O1", "barrier": 85, "reaction_energy": -249, "error": 2, "type": "ring opening"}, {"product": "C=C1C=C=C(C(C)O)O1", "barrier": 324, "reaction_energy": 6, "error": 2}]}
{"reactant": "COC(=O)/C=C/[SiH3].[SiH4]", "reactions_kj_mol": [{"product": "CO/C(=C/C[SiH3])O[SiH3]", "barrier": 144, "reaction_energy": -111, "error": 2, "type": "addition"}, {"product": "COC(/C=C/[SiH3])O[SiH3]", "barrier": 168, "reaction_energy": -89, "error": 2, "type": "addition"}, {"product": "CO[SiH3].O=C/C=C/[SiH3]", "barrier": 198, "reaction_energy": -48, "error": 3}, {"product": "CO/C(O)=C/C([SiH3])[SiH3]", "barrier": 199, "reaction_energy": -20, "error": 3, "type": "addition"}, {"product": "COC(=O)C([SiH3])C[SiH3]", "barrier": 208, "reaction_energy": -122, "error": 2, "type": "addition"}, {"product": "COC(=O)CC([SiH3])[SiH3]", "barrier": 216, "reaction_energy": -125, "error": 2, "type": "addition"}, {"product": "CO/C(=C\\C[SiH3])O[SiH3]", "barrier": 253, "reaction_energy": -100, "error": 2, "type": "addition"}]}
{"reactant": "COC(=O)/C=C/[Si](C)(C)C.Cl", "reactions_kj_mol": [{"product": "COC(O)(Cl)/C=C/[Si](C)(C)C", "barrier": 81, "reaction_energy": 30, "error": 3, "type": "addition"}, {"product": "CO.C[Si](C)(C)/C=C/C(=O)Cl", "barrier": 120, "reaction_energy": 55, "error": 3}, {"product": "COC(=O)C(Cl)C[Si](C)(C)C", "barrier": 168, "reaction_energy": -66, "error": 3, "type": "addition"}]}
{"reactant": "COC(=O)/C=C\\[SiH3].CP(C)C", "reactions_kj_mol": [{"product": "CO/C(O)=C/C([SiH3])CP(C)C", "barrier": 266, "reaction_energy": 26, "error": 3, "type": "addition"}, {"product": "COC(O)(/C=C\\[SiH3])CP(C)C", "barrier": 347, "reaction_energy": 24, "error": 3, "type": "addition"}, {"product": "COC(=O)C(C[SiH3])CP(C)C", "barrier": 357, "reaction_energy": -83, "error": 3, "type": "addition"}]}